Computed activation energies (gas phase, no zero-point energy; closed-shell steps only; from a machine-learned potential)

C[Si]1(N)C/C1=C\N
  C/C(C=N)=[Si](\C)N   activation energy 44.3 ± 0.5 kcal/mol
  C[Si](=N)C/C=C\N   activation energy 66.0 ± 0.5 kcal/mol
CC1(C)CC(F)CN1
  CC1(C)CC=CN1.F   activation energy 60.7 ± 0.6 kcal/mol
  C=C(C)CC(F)CN   activation energy 69.5 ± 0.6 kcal/mol
  CC1(C)C[C-](F)C[NH2+]1   activation energy 78.8 ± 0.6 kcal/mol
  CC1(C)NCCC1F   activation energy 86.0 ± 0.6 kcal/mol
  C=NC(C)(C)CCF   activation energy 87.1 ± 2.1 kcal/mol
  C[C@]12C[C@H](CN1)C2.F   activation energy 93.0 ± 0.6 kcal/mol
COCCC(CC=O)B(O)O
  COCC[C@@H]1C[C@H](O)OB1O   activation energy 48.2 ± 0.8 kcal/mol
  C=C(CCOC)B(O)O.C=O   activation energy 64.1 ± 0.8 kcal/mol
  COCCC(C)B(O)OC=O   activation energy 86.1 ± 0.8 kcal/mol
O/C(F)=C/S
  OC1(F)CS1   activation energy 47.5 ± 0.4 kcal/mol
  F.O=C=CS   activation energy 50.8 ± 0.3 kcal/mol
  O=C(F)CS   activation energy 52.6 ± 0.3 kcal/mol
  F.[OH+]=C=C[S-]   activation energy 55.6 ± 0.4 kcal/mol
  OC(F)[C]S   activation energy 63.9 ± 0.3 kcal/mol
  FC#CS.O   activation energy 86.3 ± 0.4 kcal/mol
CC(=O)N1[C@H](C)C[C@@H]1Cl
  CC(=O)N1C=CC1C.Cl   activation energy 41.6 ± 0.7 kcal/mol
  C=CCC(Cl)/N=C(\C)O   activation energy 55.1 ± 0.6 kcal/mol
  C=C(O)N1[C@H](C)C[C@@H]1Cl   activation energy 67.5 ± 0.6 kcal/mol
  C=CCC(Cl)NC(C)=O   activation energy 72.7 ± 0.7 kcal/mol
  C/C=N/C(C)=O.C=CCl   activation energy 77.0 ± 0.6 kcal/mol
  CC1=N[C@H](C)C[C@H](Cl)O1   activation energy 78.5 ± 0.6 kcal/mol
  CC1CC(Cl)=N1.CC=O   activation energy 87.5 ± 0.6 kcal/mol
C#C[C@@](Cl)(CN)[C@H](C)O
  C=C=C(Cl)CN.CC=O   activation energy 49.8 ± 0.6 kcal/mol
  C=C=C(Cl)C(C)O.C=N   activation energy 51.6 ± 0.6 kcal/mol
  C#C/C(=C\N)C(C)O.Cl   activation energy 57.1 ± 0.7 kcal/mol
  C=C=C(Cl)CN.C=CO   activation energy 61.5 ± 0.6 kcal/mol
  C#CC(Cl)(C=C)CN.O   activation energy 77.3 ± 0.6 kcal/mol
C=C=N/C(N)=N\C
  CC#N.CN=C=N   activation energy 35.1 ± 0.5 kcal/mol
  C=C=N.CN=C=N   activation energy 49.2 ± 0.5 kcal/mol
CC(=O)OC(C)(Cl)NN
  C/C(Cl)=N/N.CC(=O)O   activation energy 19.6 ± 0.6 kcal/mol
  CC(=O)OC(CCl)NN   activation energy 63.6 ± 0.7 kcal/mol